Calculated barriers (gas phase, electronic energies; relative to separate molecules; closed-shell steps only; from a machine-learned potential)

C/C=N\OC

| product | barrier (kcal/mol) | kind |
|---|---|---|
| C/C=[N+](/C)[O-] | 74.7 ± 0.4 | [1,2] shift of a group |

C=CC(CN)O/C=C/c1ccc(F)cc1

| product | barrier (kcal/mol) | kind |
|---|---|---|
| NC/C=C\CC(C=O)c1ccc(F)cc1 | 28.1 ± 1.1 | [3,3] sigmatropic shift |

N#CO/C(F)=C1/COCN1

| product | barrier (kcal/mol) | kind |
|---|---|---|
| C=N/C(CO)=C(/F)OC#N | 67.2 ± 0.7 |  |
| C=N/C=C(/F)OC#N.C=O | 105.8 ± 0.8 | loss of formaldehyde |

CC[C@](O)(Br)[C@@H](C)F

| product | barrier (kcal/mol) | kind |
|---|---|---|
| Br.CCC(=O)C(C)F | 32.3 ± 0.6 | loss of hydrogen bromide |
| Br.C/C=C(\O)C(C)F | 36.2 ± 0.6 | loss of hydrogen bromide |
| Br.C/C=C(/O)C(C)F | 40.2 ± 0.6 | loss of hydrogen bromide |
| Br.CC/C(O)=C(/C)F | 42.5 ± 0.6 | loss of hydrogen bromide |
| CC[C@@](O)(F)[C@H](C)Br | 44.0 ± 0.6 |  |
| C=CC(O)(Br)CC.F | 59.7 ± 0.6 | loss of hydrogen fluoride |
| C[C@@H](F)[C@@](C)(O)CBr | 68.9 ± 0.6 |  |
| C/C=C(/Br)C(C)F.O | 80.2 ± 0.6 | loss of water |

C1NNCO1.C=C([SiH3])SN

| product | barrier (kcal/mol) | kind |
|---|---|---|
| C=C([SiH2]N1COCN1)SN.[H][H] | 39.9 ± 0.7 |  |
| NSC([SiH3])CN1COCN1 | 42.7 ± 0.7 | addition |
| CC([SiH3])(SN)N1COCN1 | 48.6 ± 0.7 | addition |

CC(N)(CO)/N=C(/N)C=S

| product | barrier (kcal/mol) | kind |
|---|---|---|
| C/C(N)=N/C(N)=C/[S-].C=[OH+] | 43.6 ± 2.1 | dissociation |
| C/C(CO)=N\C(N)=C=S.N | 47.5 ± 2.1 | loss of ammonia |
| CC(N)(CO)NC(=N)C=S | 49.4 ± 0.7 | [1,3] hydrogen shift |
| C[C@](N)(CO)N1C(=N)[C@@H]1S | 50.9 ± 0.7 |  |
| C[C@]1(N)CO[C@@H]([S-])C(=[NH2+])N1 | 52.4 ± 0.7 |  |

O=C(O)C1[CH+]CCC1

| product | barrier (kcal/mol) | kind |
|---|---|---|
| OC(=[OH+])C1CC=CC1 | 1.6 ± 0.3 |  |
| [O+]#C[C@H]1CCC[C@H]1O | 7.9 ± 0.3 | [1,3] shift of a group |
| [OH+]=C1O[C@H]2CC[C@@H]1C2 | 23.2 ± 0.3 |  |

CC(C=O)CBr.N#COC=O

| product | barrier (kcal/mol) | kind |
|---|---|---|
| C/C(=C\OC(=N)OC=O)CBr | 31.4 ± 0.8 | addition |
| C[C@H](CBr)[C@H](O)O[C]OC#N | 40.8 ± 0.8 | addition |

C=CC(O/C=C\S)OC(F)(F)F

| product | barrier (kcal/mol) | kind |
|---|---|---|
| O=CC(S)C/C=C/OC(F)(F)F | 30.3 ± 0.8 | [3,3] sigmatropic shift |
| O=CC(S)C/C=C\OC(F)(F)F | 31.1 ± 0.8 | [3,3] sigmatropic shift |
| FC(F)(F)O[C@H]1CC[C@@H](C=S)O1 | 41.9 ± 0.8 |  |

C=C=CC(N)(N)C(=C)C

| product | barrier (kcal/mol) | kind |
|---|---|---|
| C#CC1C(C)(C)C1(N)N | 45.4 ± 0.7 |  |
| C=C=CC(=N)C(=C)C.N | 56.5 ± 0.6 | loss of ammonia |
| C#C/C=C(\N)C(=C)C.N | 56.5 ± 0.6 | loss of ammonia |

CCC(C)(O)N(C)C

| product | barrier (kcal/mol) | kind |
|---|---|---|
| CCC(C)=O.CNC | 37.5 ± 0.6 | loss of dimethylamine |
| C=C(CC)N(C)C.O | 48.7 ± 0.6 | loss of water |
| C.CCC(=O)N(C)C | 71.1 ± 0.6 | loss of methane |
| CC.CC(=O)N(C)C | 75.1 ± 0.6 | loss of ethane |

COC(N)/C(C)=C(\Br)CS

| product | barrier (kcal/mol) | kind |
|---|---|---|
| C/C(C=N)=C(/Br)CS.CO | 52.5 ± 0.7 | loss of methanol |